Retro-[4+2] cycloaddition, calculated barrier and reaction energy (gas phase, no zero-point energy; products apart; closed-shell steps only; ±0.6 kcal/mol)

(barrier, reaction energy; kcal/mol)
- CC1C=NN(C)CS1 → C/C=C/N=N/C.C=S: 45.5, +39.3
- CC1C=NN(C)CS1 → C/C=C\N=N\C.C=S: 49.9, +39.9
- CCN1C=CCNC1F → C=C/C=N/CC.N=CF: 55.0, +28.8
- CC1(N)CC(C)(C)C(=O)C=N1 → C/C(N)=N/C=C=O.C=C(C)C: 66.2, +38.7